Computed reactions, easiest found (gas phase, no zero-point energy; products apart; closed-shell steps only)

CO/C(=C1/N[C@@H]1C)[C@@H](C)Cl
→ C/C=C(/OC)C1=NC1C.Cl: barrier 1.29 ± 0.03 eV, energy change +0.47 ± 0.03 eV
→ C.CO/C(=C\Cl)C1=NC1C: barrier 3.40 ± 0.03 eV, energy change +0.71 ± 0.03 eV

C=C(/C(F)=N/N)C(C)O
→ C/C(=C(/F)N=[NH2+])C(C)[O-]: barrier 3.02 ± 0.03 eV, energy change +2.59 ± 0.09 eV
→ C.C=C(C=O)/C(F)=N/N: barrier 3.88 ± 0.03 eV, energy change +0.68 ± 0.03 eV